Lowest calculated barriers found (gas phase, no zero-point energy; reactants and products apart; closed-shell steps only)

product, barrier, reaction energy (eV)

# CC/C(S)=C\S.CC1CN=C1Br
CCC(=S)[C@@H](S)[C@@]1(Br)NC[C@@H]1C	0.47 ± 0.04	-1.05 ± 0.04  (addition)
CCC(=S)[C@@H](S)N1C[C@H](C)[C@H]1Br	1.31 ± 0.04	-0.93 ± 0.04  (addition)
CCC(=S)[C@@H](S)N1C[C@@H](C)[C@H]1Br	1.33 ± 0.04	-0.92 ± 0.04  (addition)
CC[C@@H](S)[C@@H](S)[C@@]1(Br)N=C[C@@H]1C	1.64 ± 0.04	-0.90 ± 0.04  (addition)
CCC(S)(CS)N1CC(C)=C1Br	1.65 ± 0.04	-0.51 ± 0.04  (addition)

# CP(C)C/[O+]=C(\O)C[Si](C)(C)C
C=C(O)[O+](CP(C)C)[Si](C)(C)C	1.68 ± 0.04	+0.66 ± 0.04  ([1,3] shift of a group)
C/C(O[Si](C)(C)C)=[O+]/CP(C)C	2.43 ± 0.04	-0.97 ± 0.04

# C/N=C1/CC(N)CO1
C=C(NC)OCC=N	2.85 ± 0.02	+1.14 ± 0.02
CNC1=CC(N)CO1	3.18 ± 0.02	+0.47 ± 0.02  ([1,3] hydrogen shift)
CN=C=CC(N)CO	3.44 ± 0.03	+1.20 ± 0.02
C/N=C/CC(N)C=O	3.48 ± 0.02	+0.50 ± 0.02
C=C(N)C/C(O)=N/C	3.70 ± 0.02	+0.11 ± 0.02

# NC(=O)[C@@H]1CC[C@@H](C(F)(F)F)C1
N=C(O)[C@@H]1CC[C@@H](C(F)(F)F)C1	1.99 ± 0.04	+0.51 ± 0.04  ([1,3] hydrogen shift)
N/C(O)=C1\CCC(C(F)(F)F)C1	3.04 ± 0.04	+0.96 ± 0.04  ([1,3] hydrogen shift)
N/C(O)=C1/CCC(C(F)(F)F)C1	3.06 ± 0.04	+0.96 ± 0.04  ([1,3] hydrogen shift)
F.NC(=O)C1CCC(=C(F)F)C1	3.36 ± 0.04	+1.33 ± 0.04  (loss of hydrogen fluoride)
FC(F)(F)C1CCCC1.N=C=O	3.77 ± 0.04	+0.73 ± 0.04  (loss of isocyanic acid)

# C#CC(N)=C=N.C=C(C)C(=O)S
C/C(CC=C=C(N)C#N)=C(\O)S	0.52 ± 0.04	-1.61 ± 0.04  (addition)
CC1(C(=O)S)CC=C=C(N)C1=N	0.81 ± 0.04	-1.69 ± 0.04  ([4+2] cycloaddition)
C=C(C)C1(S)C=C=C(N)C(=N)O1	1.18 ± 0.04	-0.82 ± 0.04  ([4+2] cycloaddition)

# CN(C)CCCN(N)C=O
C=CCN(N)C=O.CNC	2.88 ± 0.03	+0.93 ± 0.03  (loss of dimethylamine)
CN(C)CC/C=N/C=O.N	3.24 ± 0.03	+0.05 ± 0.03  (loss of ammonia)
CN(C)CC/C=N\C=O.N	3.37 ± 0.03	+0.09 ± 0.03  (loss of ammonia)

# COC[C@@H]1CC[C@H](CO)C1
CCC(C/C=C/O)COC	3.97 ± 0.09	+0.56 ± 0.02

# C#CC[C@@H]1CC[C@@H](B(O)O)C1
C=C=C.OB(O)C1CC=CC1	2.52 ± 0.03	+1.06 ± 0.03
C#CCC1C=CCC1.OBO	2.84 ± 0.03	+1.28 ± 0.03
C#C/C=C/CCC(C)B(O)O	4.47 ± 0.03	+0.65 ± 0.03
C#C/C=C/CC(CC)B(O)O	4.58 ± 0.03	+0.69 ± 0.03

# CCC1CCCC1
CCC[C@@H]1C[C@H]1C	4.71 ± 0.09	+0.86 ± 0.01

# CC(C)(C#C[SiH3])CC=S
C=CSC([SiH3])=C=C(C)C	1.27 ± 0.03	+0.25 ± 0.03  ([3,3] sigmatropic shift)
C=C(C)C#C[SiH3].C=CS	2.02 ± 0.03	+1.06 ± 0.03
CC(C)(C#C[SiH3])/C=C/S	2.61 ± 0.03	+0.06 ± 0.03  ([1,3] hydrogen shift)
C=C=S.CC(C)=C=C[SiH3]	2.94 ± 0.03	+1.31 ± 0.03
CC1(C)CC2S[SiH2]C=C21	2.98 ± 0.03	-1.72 ± 0.03
CC1(C)C=CSC([SiH3])=C1	3.00 ± 0.03	-1.18 ± 0.03
CC1=C=C([SiH3])SC(C)C1	3.39 ± 0.03	+0.20 ± 0.03

# CP1=[BH-]N=NC(Br)(Br)[O+]=1
B=NNC(Br)(Br)OP=C	1.38 ± 0.03	+0.69 ± 0.03

# C/C=C(\CCl)NCN
C=N.CCC(=N)CCl	2.01 ± 0.02	+0.70 ± 0.02
C=CC(=C)NCN.Cl	2.14 ± 0.02	+0.64 ± 0.02  (loss of hydrogen chloride)
C=N/C(=C/C)CCl.N	2.20 ± 0.02	+0.65 ± 0.02  (loss of ammonia)
CC/C(CCl)=N/CN	2.92 ± 0.02	-0.06 ± 0.02  ([1,3] hydrogen shift)
C/C=C(\[CH-]Cl)[NH2+]CN	3.09 ± 0.02	+2.30 ± 0.02  ([1,3] hydrogen shift)